Calculated reactions, lowest barriers found (gas phase, electronic energies; reactants and products apart; closed-shell steps only; machine-learned potential)

reactant: CNN(C)C(C)(F)C=O
product: C/N=[N+](C)/C(C)=C/[O-].F
barrier: 118 ± 3 kJ/mol
reaction energy: +92 ± 3 kJ/mol

reactant: CNN(C)C(C)(F)C=O
product: CN1[C@@H](O)[C@@](C)(F)N1C
barrier: 188 ± 3 kJ/mol
reaction energy: +12 ± 3 kJ/mol

reactant: CNN(C)C(C)(F)C=O
product: C/C(F)=C/O.C/N=N/C
barrier: 190 ± 3 kJ/mol
reaction energy: +88 ± 3 kJ/mol

reactant: CNN(C)C(C)(F)C=O
product: C=N.CNC(C)(F)C=O
barrier: 322 ± 3 kJ/mol
reaction energy: -7 ± 3 kJ/mol

---

reactant: C/C(O)=C\Br.CN1C=CSC1
product: CC(=O)[C@@H](Br)[C@H]1CSCN1C
barrier: 67 ± 3 kJ/mol
reaction energy: -142 ± 3 kJ/mol

reactant: C/C(O)=C\Br.CN1C=CSC1
product: C=C(O)[C@@H](Br)[C@H]1CSCN1C
barrier: 138 ± 3 kJ/mol
reaction energy: -83 ± 3 kJ/mol

reactant: C/C(O)=C\Br.CN1C=CSC1
product: C/C(=C\Br)OC1CN(C)CS1
barrier: 206 ± 3 kJ/mol
reaction energy: -57 ± 3 kJ/mol

---

reactant: C[C@@]1(F)O[C@@H]1S.OCSC#CS
product: C[C@@]1(F)O[C@@H]1S[C@@H](S)[C]SCO
barrier: 161 ± 4 kJ/mol
reaction energy: +30 ± 4 kJ/mol

---

reactant: C/C(O)=C/[C@@H]1[C@@H](C)[C@H]1O
product: CC(=O)/C=C/C(C)CO
barrier: 185 ± 2 kJ/mol
reaction energy: -65 ± 2 kJ/mol

reactant: C/C(O)=C/[C@@H]1[C@@H](C)[C@H]1O
product: C/C(O)=C/CC(C)C=O
barrier: 299 ± 2 kJ/mol
reaction energy: -64 ± 2 kJ/mol

reactant: C/C(O)=C/[C@@H]1[C@@H](C)[C@H]1O
product: CCC(C=O)/C=C(/C)O
barrier: 309 ± 2 kJ/mol
reaction energy: -64 ± 2 kJ/mol

---

reactant: C=NC12ON(CC1(C)C=N)O2
product: C=NC(=O)C(C)(C=N)CN=O
barrier: 85 ± 3 kJ/mol
reaction energy: -153 ± 3 kJ/mol

reactant: C=NC12ON(CC1(C)C=N)O2
product: CC1(CN=O)C=[NH+]CN=C1[O-]
barrier: 129 ± 3 kJ/mol
reaction energy: -102 ± 3 kJ/mol

reactant: C=NC12ON(CC1(C)C=N)O2
product: C=C(C=N)CN1OC(=NC)O1
barrier: 177 ± 3 kJ/mol
reaction energy: -10 ± 3 kJ/mol

reactant: C=NC12ON(CC1(C)C=N)O2
product: CN=C1ON(CC(C)=C=N)O1
barrier: 224 ± 3 kJ/mol
reaction energy: +21 ± 3 kJ/mol

---

reactant: CCC(=O)OC(Br)CC
product: CCC(=O)Br.CCC=O
barrier: 156 ± 3 kJ/mol
reaction energy: +83 ± 3 kJ/mol

reactant: CCC(=O)OC(Br)CC
product: Br.C/C=C/OC(=O)CC
barrier: 184 ± 3 kJ/mol
reaction energy: +89 ± 3 kJ/mol

reactant: CCC(=O)OC(Br)CC
product: C/C=C\Br.CCC(=O)O
barrier: 241 ± 3 kJ/mol
reaction energy: +69 ± 3 kJ/mol

reactant: CCC(=O)OC(Br)CC
product: C/C=C/Br.CCC(=O)O
barrier: 306 ± 3 kJ/mol
reaction energy: +71 ± 3 kJ/mol

reactant: CCC(=O)OC(Br)CC
product: CC=C=O.CCC(O)Br
barrier: 318 ± 3 kJ/mol
reaction energy: +161 ± 3 kJ/mol

---

reactant: CN1N(C[C@@H](N)O)[Si@H]1O
product: C=N[Si@H](O)NC[C@@H](N)O
barrier: 187 ± 9 kJ/mol
reaction energy: -183 ± 3 kJ/mol

reactant: CN1N(C[C@@H](N)O)[Si@H]1O
product: CN[Si@H](O)/N=C/[C@@H](N)O
barrier: 188 ± 9 kJ/mol
reaction energy: -203 ± 3 kJ/mol

reactant: CN1N(C[C@@H](N)O)[Si@H]1O
product: CN[Si@H](O)/N=C\[C@@H](N)O
barrier: 188 ± 9 kJ/mol
reaction energy: -194 ± 3 kJ/mol

---

reactant: NNC(=O)O/C(Cl)=C/F
product: NN=C=O.O=C(Cl)CF
barrier: 203 ± 3 kJ/mol
reaction energy: +28 ± 3 kJ/mol

reactant: NNC(=O)O/C(Cl)=C/F
product: NN=C=O.O/C(Cl)=C/F
barrier: 224 ± 3 kJ/mol
reaction energy: +117 ± 3 kJ/mol

reactant: NNC(=O)O/C(Cl)=C/F
product: N/N=C(/O)O/C(Cl)=C/F
barrier: 239 ± 3 kJ/mol
reaction energy: +82 ± 3 kJ/mol

reactant: NNC(=O)O/C(Cl)=C/F
product: FC#CCl.NNC(=O)O
barrier: 410 ± 3 kJ/mol
reaction energy: +190 ± 3 kJ/mol

---

reactant: C[C@@H](O)[C@](C)(S)N(O)S
product: C[C@@H](O)[C@](C)(S)N=S.O
barrier: 166 ± 3 kJ/mol
reaction energy: -39 ± 9 kJ/mol

---

reactant: N[C@@H]1N[C@]1(C[SiH3])C(=O)S
product: N=CN/C(C[SiH3])=C(\O)S
barrier: 69 ± 3 kJ/mol
reaction energy: -20 ± 3 kJ/mol

reactant: N[C@@H]1N[C@]1(C[SiH3])C(=O)S
product: N/C=[NH+]/C(C[SiH3])=C(/[O-])S
barrier: 93 ± 3 kJ/mol
reaction energy: +28 ± 3 kJ/mol

reactant: N[C@@H]1N[C@]1(C[SiH3])C(=O)S
product: N=CC(N)(C[SiH3])C(=O)S
barrier: 201 ± 3 kJ/mol
reaction energy: -53 ± 3 kJ/mol

---

reactant: C=C(O)[C@@H]1OC[C@@H]1C#CBr
product: O/C1=C\OCC=C=C(Br)C1
barrier: 103 ± 3 kJ/mol
reaction energy: -22 ± 3 kJ/mol

reactant: C=C(O)[C@@H]1OC[C@@H]1C#CBr
product: O/C1=C/OCC=C=C(Br)C1
barrier: 112 ± 3 kJ/mol
reaction energy: -62 ± 3 kJ/mol

reactant: C=C(O)[C@@H]1OC[C@@H]1C#CBr
product: O=C1C[C@H]1[C@@H](C#CBr)CO
barrier: 181 ± 3 kJ/mol
reaction energy: +25 ± 3 kJ/mol

---

reactant: C1N=C2OCN=C2N1
product: C=NC1=[NH+]CN=C1[O-]
barrier: 98 ± 2 kJ/mol
reaction energy: +81 ± 2 kJ/mol

reactant: C1N=C2OCN=C2N1
product: C1N=C2NCOC2=N1
barrier: 365 ± 2 kJ/mol
reaction energy: +21 ± 2 kJ/mol

reactant: C1N=C2OCN=C2N1
product: C=NC1=NCNC1=O
barrier: 379 ± 2 kJ/mol
reaction energy: -25 ± 2 kJ/mol

reactant: C1N=C2OCN=C2N1
product: O=C/N=C1\C=NCN1
barrier: 432 ± 2 kJ/mol
reaction energy: -30 ± 2 kJ/mol